Partners for CCCN=C=O: lowest calculated barriers found (gas phase, electronic energies; relative to separate molecules; products in contact; closed-shell steps only; machine-learned potential)

| partner | products | barrier (kJ/mol) | reaction energy (kJ/mol) |
|---|---|---|---|
| ozone | CCC(N=C=O)OOO | 86 ± 9 | -207 ± 3 |
| phosphaethene | CC/C=N\C(=O)CP | 111 ± 2 | -63 ± 2 |
| dimethylamine | CCC/N=C(/O)N(C)C | 132 ± 3 | -22 ± 3 |
| methylamine | CCC/N=C(/O)NC | 146 ± 2 | -24 ± 2 |
| 1,3-butadiene | C=CC(C)C(=O)/N=C/CC | 166 ± 3 | -49 ± 3 |
| hydrogen peroxide | CCC/N=C(/O)OO | 176 ± 2 | 10 ± 2 |
| pyrrole | CC/C=N\C(=O)C1CC=CN1 | 181 ± 3 | 43 ± 3 |
| imidazole | CCCN1C(=O)[C@@H]2N=C[C@H]1N2 | 184 ± 3 | 59 ± 3 |
| hydrogen cyanide | CC/C=N\C(=O)C=N | 185 ± 2 | 20 ± 2 |
| phosphine | CCC/N=C(/O)P | 219 ± 2 | -9 ± 2 |
| trimethylamine | C=CC.C[NH+](C)C.N#C[O-] | 233 ± 3 | 68 ± 3 |